Easiest calculated reactions found for C#CCCN=C=N, by partner (gas phase, no zero-point energy; relative to separate molecules; machine-learned potential)

| partner | products | barrier (kJ/mol) | reaction energy (kJ/mol) |
|---|---|---|---|
| hydrogen cyanide | C#CCCN(C#N)C=N | 126 ± 3 | -68 ± 3 |
| phosphine | C=C(P)CCN=C=N | 205 ± 9 | -154 ± 2 |
| methyl vinyl ether | COCCC=C=CCN=C=N | 140 ± 3 | -85 ± 3 |
| hydrogen sulfide | C=C(S)CCN=C=N | 206 ± 2 | -140 ± 2 |
| pyrrole | C#CCCN(C#N)C1CC=CN1 | 148 ± 4 | 0 ± 4 |
| formonitrile oxide | N=C=NCCc1ccno1 | 57 ± 3 | -341 ± 3 |